Calculated reactions (electronic energies, gas phase; relative to separate molecules; closed-shell steps only; from a machine-learned potential)

reaction, barrier (kcal/mol)
C[C@@]1(S)C[C@H](Cl)C1=O>>C[C@@]12C[C@H](Cl)[C@]1(O)S2,40.0 ± 0.6
C[C@@]1(S)C[C@H](Cl)C1=O>>C=C(C)S.O=C=CCl,52.0 ± 0.6
C[C@@]1(S)C[C@H](Cl)C1=O>>C[C@@]1(S)C(=O)C[C@@H]1Cl,53.3 ± 0.6
C[C@@]1(S)C[C@H](Cl)C1=O>>CC1(CCCl)SC1=O,59.7 ± 0.6
C[C@@]1(S)C[C@H](Cl)C1=O>>CC(=S)CC(Cl)C=O,66.0 ± 0.6
C[C@@]1(S)C[C@H](Cl)C1=O>>CC1(S)C=CC1=O.Cl,68.7 ± 0.6
C[C@@]1(S)C[C@H](Cl)C1=O>>C[C@@]1(S)C[C@@]1(Cl)C=O,69.0 ± 0.6
C[C@@]1(S)C[C@H](Cl)C1=O>>CC1(S)CC(Cl)=C1O,80.1 ± 0.6
COC([O-])(O)OC>>CO.COC(=O)[O-],8.3 ± 0.3
COC([O-])(O)OC>>COC.O=C([O-])O,59.3 ± 0.3
COC([O-])(O)OC>>COOC([O-])OC,95.9 ± 0.3
COC(=O)[C@@]1(C)CC[C@@H]1S>>CC(=C=O)CCC=S.CO,56.9 ± 0.7
COC(=O)[C@@]1(C)CC[C@@H]1S>>COC(=O)C(C)CCC=S,63.7 ± 0.7
COC(=O)[C@@]1(C)CC[C@@H]1S>>CCC(C)(C=S)C(=O)OC,68.8 ± 0.7
COC(=O)[C@@]1(C)CC[C@@H]1S>>CO[C@@]1(C)CC[C@@H]1S.[C-]#[O+],102.7 ± 0.7
C#CNBN.N#CCCS>>N=C=C/C(CCS)=N\BN,27.1 ± 0.7
C#CNBN.N#CCCS>>C#CNB(N)C(=N)CCS,70.2 ± 0.7
O=C1CCC12CNC2>>C=NCC1=C(O)CC1,42.1 ± 0.6
O=C1CCC12CNC2>>C1NCC2=C(CC2)O1,44.2 ± 0.6
O=C1CCC12CNC2>>C=[NH+]CC1=C([O-])CC1,50.2 ± 2.1
O=C1CCC12CNC2>>C=C1CNC1.C=C=O,53.8 ± 0.6
O=C1CCC12CNC2>>C=C.O=C=C1CNC1,54.5 ± 0.6
O=C1CCC12CNC2>>O=C=CCC1CNC1,81.1 ± 0.6
O=C1CCC12CNC2>>OC1=CCC12CNC2,82.0 ± 0.6
COC(=O)S.OCC1=CC1>>COC(=S)O[C@@H]1C[C@H]1CO,23.2 ± 0.7
COC(=O)S.OCC1=CC1>>COC(O)(S)OCC1=CC1,45.0 ± 0.7
COC(=O)S.OCC1=CC1>>CO.O=C(S)OCC1=CC1,46.5 ± 0.7